Isomers by computed energy, kcal/mol (electronic energies, gas phase; best shapes found; ±0.6 kcal/mol)

isomer,energy
C[C@@H]1COC[C@@H]1CCl,0.0
C=C(C)CC(Cl)CO,4.5
C=C(C)C(CO)CCl,7.0
CC1(C)OCC1CCl,10.8